Easiest reactions found, calculated (electronic energies, gas phase; relative to the pair in contact; products in contact; from a machine-learned potential, ±0.03 eV)

Reactant: COC(=O)C(C)Cl.[OH-]
Product: C=CC(=O)OC.O.[Cl-]
Barrier: 0.25 eV
Reaction energy: -1.72 eV

Reactant: COC(=O)C(C)Cl.[OH-]
Product: O.[CH2-]OC(=O)C(C)Cl
Barrier: 0.42 eV
Reaction energy: 0.35 eV

Reactant: CC(C)(C)CCCl.[OH-]
Product: C=CC(C)(C)C.O.[Cl-]
Barrier: 0.24 eV
Reaction energy: -1.47 eV

Reactant: CC(C)(C)CCCl.[OH-]
Product: CC(C)(C)CCO.[Cl-]
Barrier: 0.33 eV
Reaction energy: -2.22 eV

Reactant: CC(C)(C)CCCl.[OH-]
Product: CC(C)(C)C[CH-]Cl.O
Barrier: 0.43 eV
Reaction energy: 0.28 eV

Reactant: CC(C)(C)CCCl.[OH-]
Product: CC(C)(O)CCCl.[CH3-]
Barrier: 3.31 eV
Reaction energy: 1.84 eV

Reactant: CC(Cl)c1ccc(Cl)cc1.[OH-]
Product: CC(Cl)c1[c-]cc(Cl)cc1.O
Barrier: 0.29 eV
Reaction energy: 0.21 eV

Reactant: CC(Cl)c1ccc(Cl)cc1.[OH-]
Product: C[C-](Cl)c1ccc(Cl)cc1.O
Barrier: 0.29 eV
Reaction energy: -0.09 eV

Reactant: CC(Cl)c1ccc(Cl)cc1.[OH-]
Product: CC(O)c1ccc(Cl)cc1.[Cl-]
Barrier: 0.53 eV
Reaction energy: -1.79 eV

Reactant: CC(Cl)c1ccc(Cl)cc1.[OH-]
Product: C[C@H](Cl)C1=C[C@H](O)C(Cl)=C[CH-]1
Barrier: 0.82 eV
Reaction energy: 0.42 eV

Reactant: CN(C)CCCl.[OH-]
Product: CN(C)CCO.[Cl-]
Barrier: 0.26 eV
Reaction energy: -1.80 eV

Reactant: CN(C)CCCl.[OH-]
Product: C=CN(C)C.O.[Cl-]
Barrier: 0.29 eV
Reaction energy: -1.93 eV

Reactant: CN(C)CCCl.[OH-]
Product: CN(C)C[CH-]Cl.O
Barrier: 0.36 eV
Reaction energy: 0.28 eV

Reactant: ClCCc1ccncc1.[OH-]
Product: C=Cc1ccncc1.O.[Cl-]
Barrier: 0.19 eV
Reaction energy: -1.18 eV

Reactant: ClCCc1ccncc1.[OH-]
Product: OCCc1ccncc1.[Cl-]
Barrier: 0.33 eV
Reaction energy: -1.72 eV

Reactant: ClCCc1ccncc1.[OH-]
Product: Cl[CH-]Cc1ccncc1.O
Barrier: 0.39 eV
Reaction energy: 0.36 eV

Reactant: ClCCc1ccncc1.[OH-]
Product: ClCCC1=C=C[N-]C=C1.O
Barrier: 0.40 eV
Reaction energy: 0.36 eV

Reactant: ClCCc1ccncc1.[OH-]
Product: OC1C=C(CCCl)C=C[N-]1
Barrier: 0.77 eV
Reaction energy: 0.24 eV

Reactant: ClCCc1ccncc1.[OH-]
Product: ClCCc1c[c-]ncc1.O
Barrier: 0.93 eV
Reaction energy: 0.88 eV

Reactant: C[S-].O=CCCCl
Product: CSCCC=O.[Cl-]
Barrier: 0.38 eV
Reaction energy: -1.22 eV

Reactant: C[S-].O=CCCCl
Product: C=C.CSC=O.[Cl-]
Barrier: 1.09 eV
Reaction energy: -0.46 eV